Addition, calculated (electronic energies, gas phase; relative to separate molecules; ±3 kJ/mol)

reaction energy, barrier in kJ/mol
C=COC.NC1=CC(=O)NC1=O>>CO[C@H](C)[C@@H]1C(=N)C(=O)NC1=O  -71  130
C=P.C[Si](C)(C)CN=C=N>>C[Si](C)(C)CN=C=NCP  -68  154
C=CC(=C)OC.CCC1=CC(=O)NC1=O>>C=C=C(CC1(CC)CC(=O)NC1=O)OC  -33  143
C1=CCC=C1.O=C1C=CC(=O)N1>>O=C1C=CC(OC2C=CCC2)=N1  +24  169
C=CO.N=C=NCC1CO1>>C[C@H](O)C(=N)/N=C/[C@H]1CO1  -104  151
COO.N=C=NCF>>COOC(=N)NCF  -115  140
N=C=NC[SiH3].Oc1ccccc1>>N=C(/N=C\[SiH3])C1CC=CC=C1O  +41  190
C=CC(=C)C.CS(=O)(=O)CN=C=N>>C=CC(C)CC(=N)/N=C\S(C)(=O)=O  -43  143
N=C=NCc1ccncc1.S>>N/C(S)=N/Cc1ccncc1  -91  110
CC(=O)O.N=C=NCC1CO1>>C=C(O)OC(=N)NCC1CO1  +16  219